Calculated reaction energies (gas phase, no zero-point energy; relative to the pair in contact; products in contact)

reactant: O=[N:3][O-].[N-]=[N+:2]=[CH:1]c1ccc(Cl)cc1
product: N#[N:2].[O-][N+:3]([O-])=[CH:1]c1ccc(Cl)cc1
bonds: broken C1–N2; formed C1–N3
reaction energy: -44.0 ± 1.0 kcal/mol

reactant: O=[N:3][O-:4].[N-]=[N+:2]=[CH:1]c1ccc(Cl)cc1
product: Clc1ccc([CH:1]=[O:4])cc1.N#[N:2].O=[N-:3]
bonds: broken C1–N2, N3–O4; formed C1–O4
reaction energy: -25.0 ± 2.2 kcal/mol

reactant: O=[N+:3]=O.[N-]=[N+]=C[CH2:1][F:2]
product: N#[N+]C=[CH2:1].O=[N+:3]([O-])[F:2]
bonds: broken C1–F2; formed F2–N3
reaction energy: -13.7 ± 0.6 kcal/mol

reactant: FC[CH:1]=[N+]=[N-:2].O=[N+:3]=[O:4]
product: [O-]/[N+:3](=[N:2]/[N+]#[C:1]CF)[OH:4]
bonds: broken C1–H5; formed N2–N3, H5–O4
reaction energy: -5.0 ± 0.6 kcal/mol